Isomers by computed energy, eV (electronic energies, gas phase; best shapes found; from a machine-learned potential)

isomer,energy
C=NCC(C)CN(C)N,0.00
CC1CN(C)NN(C)C1,0.18 ± 0.03
C=[NH+]CC(C)CN(C)[NH-],2.05 ± 0.09